[R]C(C)=O with vinyl alcohol (addition): calculated barriers for 7 substituents R (gas phase, no zero-point energy; relative to separate molecules; lowest routes found; ±0.5 kcal/mol)

R = trimethylsilyl: C=CO.CC(=O)[Si](C)(C)C → C=C(OCCO)[Si](C)(C)C

barrier, kcal/mol
C=CO.CC=O → C=COCCO: 49
C=CO.CC(=O)C1CCC1 → C=C(OCCO)C1CCC1: 51
C=CO.CC(=O)C(F)F → C=C(OCCO)C(F)F: 48
C=CO.CC(=O)C1CO1 → C=C(OCCO)C1CO1: 50
C=CO.CC(=O)c1ccco1 → C=C(OCCO)c1ccco1: 51
C=CO.CC(=O)CCl → C=C(CCl)OCCO: 48
C=CO.CC(=O)[Si](C)(C)C → C=C(OCCO)[Si](C)(C)C: 47